Calculated relative energies of isomers, kcal/mol (gas phase, electronic energies; best shapes found; ±0.7 kcal/mol)

COC1=C(Br)[C@@H](Cl)C[C@@H]1F  0.0
COC1=C(Br)C[C@H](Cl)[C@H]1F  1.3
C=C(Cl)/C(Br)=C(\CF)OC  22.6
C=C(Cl)C(Br)/C(=C/F)OC  23.5
COC(Cl)CC(Br)=C=CF  32.6
CO/C(=C\F)[C@@]1(Br)C[C@@H]1Cl  33.1
CO/C(=C1/C[C@@H]1Cl)[C@H](F)Br  36.0